Isomers, calculated energies in kcal/mol (gas phase, no zero-point energy; best shapes found; machine-learned potential, ±0.8 kcal/mol)

CC1CC[SiH2]N1C  0.0
C=CCC([SiH3])NC  42.1
C[C@@H]1C[C@H]([SiH3])N1C  42.7

C=C1OCN(C(=C)C)N=C1N  0.0
C=C1OC[N+](=C(C)C)[N-]C1=N  16.2
C=C1OCN2N(C1=N)C2(C)C  21.8
C=C1OCN=[N+]([C-](C)C)C1=N  26.5
CC12N=C1N1N(CO2)C1(C)C  59.0